Ring closure (ring of 6): 4 computed examples (electronic energies, gas phase)

barrier, reaction energy in kJ/mol
C=C/N=C(/N)C(C)N=O → CC1C(=[NH2+])N=CCN1[O-]: 84 ± 3, 36 ± 9
C/N=C\C(C#CN)=N\C=O → C/N=C\C1=C=C(N)OC=N1: 92 ± 3, 13 ± 3
C#CC(=C=C=S)CCN → NCCC1=C=CSC#C1: 139 ± 3, 119 ± 3
C=NC#CC(=S)CCC → CCCC1=C=C=NCS1: 147 ± 3, 83 ± 3